Easiest reactions found, calculated (electronic energies, gas phase; relative to separate molecules; ±4 kJ/mol)

Start: C=C1CC1(O)F.SC1=CCC=N1
* O[C@@]1(F)C[C@]12C[C@H]1C[C@@H]2C(S)=N1, barrier 45 kJ/mol   energy change -212 kJ/mol  ([4+2] cycloaddition)
* O[C@@]1(F)C[C@@H]1C[C@@H]1CC=NC1=S, barrier 79 kJ/mol   energy change -181 kJ/mol  (addition)
* C[C@@]1([C@@H]2CC=NC2=S)C[C@@]1(O)F, barrier 89 kJ/mol   energy change -201 kJ/mol  (addition)
* C[C@@]1(n2cccc2S)C[C@@]1(O)F, barrier 121 kJ/mol   energy change -217 kJ/mol  (addition)
* C=C1C[C@@]1(F)O[C@@H]1CC=C(S)N1, barrier 141 kJ/mol   energy change -55 kJ/mol  (addition)
* O[C@@]1(F)C=C1C[C@@H]1CC=C(S)N1, barrier 149 kJ/mol   energy change -68 kJ/mol  (addition)
* C=C1C[C@@]1(F)O[C@@]1(S)CCC=N1, barrier 164 kJ/mol   energy change -59 kJ/mol  (addition)